Calculated reactions, lowest barriers found (gas phase, electronic energies; reactants and products apart; from a machine-learned potential, ±0.6 kcal/mol)

product, barrier, reaction energy (kcal/mol)

# N[C@]1([C@H](O)S)CO1
NC1(C=S)CO1.O	38.3	15.4  (loss of water)
N=C(CO)C(O)S	60.6	-10.8

* * *

# CSC(=O)CCF.O=CO
CSC(O)(CCF)OC=O	17.7	2.7  (addition)
CS/C(=C/CF)OC(O)O	44.0	19.1  (addition)

* * *

# C[C@H](Cl)[C@@H](CN)O[SiH3]
C[C@H](Cl)[C@H]1CN[SiH2]O1.[H][H]	45.7	-2.2  (loss of hydrogen)
C/C=C(/CN)O[SiH3].Cl	56.1	14.9  (loss of hydrogen chloride)
C=CC(CN)O[SiH3].Cl	56.8	21.3  (loss of hydrogen chloride)
C[C@@H](CN)[C@H](Cl)O[SiH3]	61.6	0.0
C/C(Cl)=C/CN.O[SiH3]	70.3	15.2
C=C(O[SiH3])C(C)Cl.N	70.5	13.2  (loss of ammonia)
CC(Cl)/C=C/N.O[SiH3]	71.8	10.6
CC(Cl)C(=O)CN.[SiH4]	75.0	40.3

* * *

# CCSC(S)CF
CCS.FCC=S	37.2	23.6
C=C(S)SCC.F	63.4	9.2  (loss of hydrogen fluoride)
C=C.FCC(S)S	71.2	25.1  (loss of ethylene)
CCSC=S.CF	87.1	17.7  (loss of fluoromethane)

* * *

# C=CC=C.COCCC(=O)SC
C=CCCO/C(=C\COC)SC	48.9	9.7  (addition)
C=C=CCOC(CCOC)SC	66.2	20.9  (addition)

* * *

# CSC(=O)CC1CCC1.P
CSC(O)(P)CC1CCC1	53.6	-0.3  (addition)
CSP.O=CCC1CCC1	63.2	2.8
CSC(CC1CCC1)OP	67.3	-5.8  (addition)